[1,6] hydrogen shift: 4 computed examples (electronic energies, gas phase; ±3 kJ/mol)

barrier, reaction energy in kJ/mol
- CC12CN1C(SC#CCl)=C2O → CC12CN1C([S+]=C=CCl)=C2[O-]: 97, 15
- C=C(C=O)/C(F)=C(/C)NC → C=[NH+]/C(C)=C(F)\C(C)=C\[O-]: 123, 64
- C=NCC(=S)C#CN → C=[NH+]CC([S-])=C=C=N: 136, 106
- CNC(F)=C=C=C=O → C=[NH+]C(F)=C=C=C[O-]: 207, 51